Computed reactions and their energies (electronic energies, gas phase; reactants and products apart; machine-learned potential, ±0.7 kcal/mol)

C=[N+](C)[O-].O=C/C=C\CCl
1. CN1COC(/C=C\CCl)O1; ΔE = -17.1 kcal/mol
2. C=[N+](C)[O-].O/C=C\C=C\Cl; ΔE = 4.1 kcal/mol

* * *

CN(C)/C=C\C=O.FB(F)F
1. CN(C)[C@H](F)[C@@H](C=O)B(F)F; ΔE = 19.1 kcal/mol
2. C/[N+](=C/CC=O)C[B-](F)(F)F; ΔE = -0.7 kcal/mol
3. CN(/C=C\C=O)CB(F)F.F; ΔE = 34.0 kcal/mol

* * *

CC(=O)C/C=C/C=O.CS
1. CSC(C)(O)C/C=C/C=O; ΔE = -12.2 kcal/mol
2. CSC(C=O)CCC(C)=O; ΔE = -21.3 kcal/mol
3. CSC(/C=C/O)CC(C)=O; ΔE = -12.9 kcal/mol
4. CC(=O)CC(/C=C\O)CS; ΔE = -18.4 kcal/mol